Easiest reactions found, calculated (gas phase, no zero-point energy; products apart; machine-learned potential)

{"reactant": "CC(=O)NC/C(N)=N\\O", "reactions_kcal_mol": [{"product": "CC1(O)NC/C(=N\\O)N1", "reaction_energy": 11.3, "barrier": 51.9, "error": 0.6}, {"product": "CC1(O)NCC(=N)N1O", "reaction_energy": 15.1, "barrier": 53.6, "error": 0.6}, {"product": "C=C1NCC(N)(NO)O1", "reaction_energy": 28.4, "barrier": 64.2, "error": 0.6}, {"product": "C[C@@H]1NC[C@@](N)(N=O)O1", "reaction_energy": 34.6, "barrier": 70.6, "error": 0.6}]}
{"reactant": "C/C(=N\\O)C1CC1", "reactions_kcal_mol": [{"product": "CC1=CCCN1O", "reaction_energy": -8.1, "barrier": 53.5, "error": 2.1, "type": "[1,3] shift of a group"}, {"product": "C/C(=[NH+]\\[O-])C1CC1", "reaction_energy": 10.5, "barrier": 55.6, "error": 0.5, "type": "[1,2] hydrogen shift"}, {"product": "CC(NO)=C1CC1", "reaction_energy": 24.3, "barrier": 73.8, "error": 0.5, "type": "[1,3] hydrogen shift"}, {"product": "CC(N=O)C1CC1", "reaction_energy": 17.7, "barrier": 83.0, "error": 0.5, "type": "[1,3] hydrogen shift"}]}
{"reactant": "C/C(O)=N\\O", "reactions_kcal_mol": [{"product": "CC(=O)NO", "reaction_energy": -5.2, "barrier": 39.4, "error": 0.3, "type": "[1,3] hydrogen shift"}, {"product": "C=C(O)N=O.[H][H]", "reaction_energy": 51.0, "barrier": 82.3, "error": 0.3, "type": "loss of hydrogen"}, {"product": "C.O=C=NO", "reaction_energy": 22.3, "barrier": 91.5, "error": 0.4, "type": "loss of methane"}]}
{"reactant": "N#C/C(C[SiH3])=N\\O", "reactions_kcal_mol": [{"product": "N=C=C(C[SiH3])N=O", "reaction_energy": 33.7, "barrier": 45.0, "error": 0.5, "type": "[1,5] hydrogen shift"}, {"product": "N#C/C(C[SiH3])=[NH+]\\[O-]", "reaction_energy": 12.1, "barrier": 58.3, "error": 0.5, "type": "[1,2] hydrogen shift"}, {"product": "N#CC[SiH3].N#CO", "reaction_energy": -14.6, "barrier": 61.6, "error": 0.5}, {"product": "N#C/C(=C/[SiH3])NO", "reaction_energy": 12.1, "barrier": 63.1, "error": 0.5, "type": "[1,3] hydrogen shift"}, {"product": "O/N=C1\\C=N[SiH2]C1", "reaction_energy": -16.5, "barrier": 82.5, "error": 0.6}]}